Ring closure (ring of 4), calculated barrier and reaction energy (gas phase, electronic energies; machine-learned potential, ±1.9 kJ/mol)

(barrier, reaction energy; kJ/mol)
- C=C(/C=C/COC)OC → COCC1C=C(OC)C1: 192, +36
- CC1=NC(=S)C(=C=S)S1 → CC1=NC2=C(S1)C(=S)S2: 42, +17
- C=C(/C=C/S)/C(C)=C\O → C/C(=C/O)C1=CC(S)C1: 151, +13
- CO/C=[O+]/c1ccccc1 → CO[C@@H]1[O+]=C2C=CC=C[C@H]21: 162, +130
- C=C(OC)/C(OC)=C(\C)OC → COC1=C(OC)C(C)(OC)C1: 138, +10
- C=C(C)/C(=C\C)CC=O → CC1=C(CC=O)C(C)C1: 192, +18